Computed reactions, easiest found (gas phase, no zero-point energy; products apart; from a machine-learned potential, ±2 kJ/mol)

C1CSC2(CO2)O1
- O=CC1OCCS1: barrier 173 kJ/mol, reaction energy -73 kJ/mol
- O=C1CSCCO1: barrier 184 kJ/mol, reaction energy -152 kJ/mol
- O=C1COCCS1: barrier 240 kJ/mol, reaction energy -111 kJ/mol
- C1CS1.O=C1CO1: barrier 304 kJ/mol, reaction energy 77 kJ/mol
- C=CSC1(O)CO1: barrier 338 kJ/mol, reaction energy 40 kJ/mol